Computed reactions and their energies (electronic energies, gas phase; reactants and products apart; closed-shell steps only; from a machine-learned potential)

**ClC1C=CC=C1.N=C=C1NCO1**
* N#C[C@@]1([C@@H]2C=C[C@@H](Cl)C2)NCO1, ΔE = -62 ± 1 kcal/mol  (addition)
* N#C[C@@]1([C@@H]2CC=C[C@H]2Cl)NCO1, ΔE = -61 ± 1 kcal/mol  (addition)
* N=C1[C@@H]2C=C[C@@H]([C@@H]2Cl)[C@@]12NCO2, ΔE = -56 ± 1 kcal/mol  ([4+2] cycloaddition)
* N=C=C1N[C@@H]([C@H]2C=CC[C@@H]2Cl)O1, ΔE = -30 ± 1 kcal/mol  (addition)

**CC1=C(SN)CO1**
* C=C(SN)C(C)=O, ΔE = -26 ± 1 kcal/mol  (ring opening)
* CC(=O)C(=S)CN, ΔE = -30 ± 1 kcal/mol
* C=C1OCC1=S.N, ΔE = 5 ± 1 kcal/mol  (loss of ammonia)
* CC1(N)OCC1=S, ΔE = -15 ± 1 kcal/mol  ([1,3] shift of a group)
* C=O.CC#CSN, ΔE = 23 ± 1 kcal/mol  (retro-[2+2] cycloaddition)

**NCO[C@@]1(S)C[C@H]1N**
* NC[OH+][C@@]1([S-])C[C@H]1N, ΔE = 37 ± 1 kcal/mol  ([1,3] hydrogen shift)
* NC1CC1=S.NCO, ΔE = 25 ± 1 kcal/mol
* C=CN.NCOC=S, ΔE = -1 ± 1 kcal/mol
* C=N.N[C@@H]1C[C@@]1(O)S, ΔE = 18 ± 1 kcal/mol
* NCCC(=S)OCN, ΔE = -24 ± 1 kcal/mol
* CC(N)C(=S)OCN, ΔE = -26 ± 1 kcal/mol
* NCC(N)CC(=O)S, ΔE = -33 ± 1 kcal/mol
* CC(S)(C=N)OCN, ΔE = -12 ± 1 kcal/mol

**C=CC1(O)CCO1**
* C=CC(=O)CCO, ΔE = -17 ± 1 kcal/mol
* C=CC(=C)O.C=O, ΔE = 13 ± 1 kcal/mol  (retro-[2+2] cycloaddition)
* C=C.C=CC(=O)O, ΔE = -10 ± 1 kcal/mol  (retro-[2+2] cycloaddition)
* C[C@@H]1O[C@]12CCO2, ΔE = 10 ± 1 kcal/mol

**CCCO/C(=C/N)C(C)=S**
* CCCO/C(C=N)=C(\C)S, ΔE = 8 ± 1 kcal/mol  ([1,5] hydrogen shift)
* C=C1SC1(CN)OCCC, ΔE = 19 ± 1 kcal/mol
* CC(=S)[C@@H]1OC[C@H](C)[C@H]1N, ΔE = -5 ± 1 kcal/mol

**C/N=C1\COC(O)=CN1C**
* C/N=C(\CO)N(C)C=C=O, ΔE = 19 ± 1 kcal/mol
* C/N=C1\COC(=O)CN1C, ΔE = -19 ± 1 kcal/mol  ([1,3] hydrogen shift)
* C[N-]C1=COC(O)C=[N+]1C, ΔE = 43 ± 2 kcal/mol  (hydrogen shift)
* C=N[C-]1COC(O)C=[N+]1C, ΔE = 27 ± 1 kcal/mol  ([1,6] hydrogen shift)

**CC(=C=NOCF)C(C)C**
* C=CC.CC#CNOCF, ΔE = 42 ± 1 kcal/mol  (loss of propene)

**CC[C@@H]1O[C@@H](Cl)NC[C@@H]1C**
* CC[C@@H]1OC=NC[C@@H]1C.Cl, ΔE = 11 ± 1 kcal/mol  (loss of hydrogen chloride)
* CC[C@H](O)[C@@H](C)C/N=C\Cl, ΔE = 11 ± 1 kcal/mol
* CC[C@H](O)[C@@H](C)C/N=C/Cl, ΔE = 13 ± 1 kcal/mol
* C=C[C@H](CC)O[C@@H](Cl)NC, ΔE = 24 ± 1 kcal/mol